Calculated reaction path (electronic energies, gas phase; machine-learned potential, ±0.06 eV)

CC(=N)C1=CC1=O → CC(N)=C=C=C=O

Reactant (Å):
C -0.71 0.62 1.39
C -0.35 -0.46 0.42
N -0.60 -1.71 0.52
C 0.38 -0.03 -0.79
C 0.95 -0.46 -1.93
C 1.00 0.94 -1.63
O 1.33 2.06 -1.90
H -1.33 1.37 0.90
H 0.19 1.12 1.74
H -1.25 0.21 2.24
H -1.10 -1.90 1.38
H 1.14 -1.34 -2.53

Transition state (Å), 2.13 eV above it:
C -0.46 0.31 1.92
C -0.30 -0.03 0.48
N -0.43 -1.20 -0.03
C -0.01 1.04 -0.53
C 0.54 0.36 -1.59
C 0.94 0.73 -2.79
O 1.37 0.87 -3.86
H -1.36 0.91 2.04
H 0.38 0.94 2.22
H -0.51 -0.57 2.56
H -0.66 -2.00 0.54
H 0.15 -0.94 -1.17

Product (Å), at +0.07 eV:
C -0.46 0.35 1.64
C -0.32 -0.32 0.31
N -1.06 -1.51 0.15
C 0.36 0.24 -0.67
C 1.04 0.78 -1.62
C 1.44 1.45 -2.64
O 1.91 2.02 -3.54
H -1.51 0.56 1.85
H 0.11 1.28 1.68
H -0.08 -0.31 2.43
H -0.93 -2.13 0.93
H -0.84 -2.00 -0.71

Changing bonds at start, saddle and product (Å; atoms numbered as listed): C4–C6 1.43, 2.48, 2.54; C5–H12 1.08, 1.41, 3.47; N3–H12 3.53, 1.30, 1.01